Loss of hydrogen, calculated (gas phase, no zero-point energy; closed-shell steps only; from a machine-learned potential, ±0.02 eV)

(barrier; eV)
OCc1cncs1 → O=Cc1cncs1.[H][H]: 4.07
[SiH3]N1CCCC1 → [H][H].[SiH3][N+]1=CCC[CH-]1: 3.26
C=C1[C@H](F)CO[C@@H]1O → C=C1C(=O)OCC1F.[H][H]: 3.57
C=C=C(N)NN → C#CC(=N)NN.[H][H]: 3.33
C[CH+]CF → C=C[CH+]F.[H][H]: 2.14
CN(C)COCO → CN(C)COC=O.[H][H]: 3.80
CCC1=C(S)[SiH]1C → C/C=C1\C(=S)[SiH]1C.[H][H]: 2.54
ClC1=C(Cl)NCC1 → ClC1=CCN=C1Cl.[H][H]: 2.96
CC/C(SCO)=C(\N)O → C/C=C(/SCO)C(=N)O.[H][H]: 2.80
CBCC(C)(C)C → CB1CC(C)(C)C1.[H][H]: 2.03
O[C@@H]1OCN=N[C@H]1Br → OC1OC=NN=C1Br.[H][H]: 2.48
CC(O)CC=N → CC(=O)CC=N.[H][H]: 3.95